Loss of acetone, calculated reaction energy (gas phase, electronic energies; products apart; closed-shell steps only)

(reaction energy; kcal/mol)
CCC#CC(C)(O)OC(C)C>>CC(C)=O.CCC=C=C(C)O  5.3 ± 0.5
CC(C)(O)O/C(O)=C/F>>CC(C)=O.OC(O)=CF  8.4 ± 0.6
C/C(=C\Cl)COC(C)C>>C=C(C)CCl.CC(C)=O  -0.2 ± 0.6
C#CC(F)(CBr)OC(C)(C)C>>CC(C)=O.CC=C=C(F)CBr  3.8 ± 0.8
C=C(C)OCC(O)F>>C=C(O)F.CC(C)=O  6.1 ± 0.6
CC(C)(O)O/C(O)=C/F>>CC(C)=O.O=C(O)CF  -17.8 ± 0.6
C=C(SC)C(C)(C)O>>C=[C-][SH+]C.CC(C)=O  76.1 ± 0.6
C=C(OC)OC(C)(C)O>>CC(C)=O.COC(C)=O  -18.5 ± 0.4
C=C(OC)OC(C)(C)O>>C=C(O)OC.CC(C)=O  7.6 ± 0.4